Lowest calculated barriers found (electronic energies, gas phase; reactants and products apart; closed-shell steps only)

C#CC(C)(C)CNC
* CNCC=C=C(C)C, Ea = 66 ± 1 kcal/mol   ΔE = -1 ± 1 kcal/mol
* C=N.CC=C=C(C)C, Ea = 96 ± 1 kcal/mol   ΔE = 13 ± 1 kcal/mol
* C#CC(C)C.C=NC, Ea = 102 ± 1 kcal/mol   ΔE = 21 ± 1 kcal/mol
* C#C.C=C(C)CNC, Ea = 104 ± 1 kcal/mol   ΔE = 28 ± 1 kcal/mol
O=CC([SiH3])/C=C/CCO
* C=CCC([SiH3])C=O.C=O, Ea = 48 ± 1 kcal/mol   ΔE = 22 ± 1 kcal/mol
* O/C=C([SiH3])/C=C/CCO, Ea = 61 ± 1 kcal/mol   ΔE = 4 ± 1 kcal/mol
* OCCC1C=C([SiH3])CO1, Ea = 65 ± 1 kcal/mol   ΔE = -2 ± 1 kcal/mol
* O=C[C@@H]1C[C@@H](CCO)[SiH2]1, Ea = 67 ± 2 kcal/mol   ΔE = -5 ± 1 kcal/mol
* O=C[C@@H]([SiH3])[C@@H]1CCCO1, Ea = 72 ± 1 kcal/mol   ΔE = -9 ± 1 kcal/mol
* O=C[C@@H]([SiH3])C[C@@H]1CCO1, Ea = 73 ± 1 kcal/mol   ΔE = 8 ± 1 kcal/mol
* C/C=C/C([SiH3])C=O.C=O, Ea = 96 ± 1 kcal/mol   ΔE = 19 ± 1 kcal/mol
CC1=C(F)CC12CC2
* C=C(F)C(C)=C1CC1, Ea = 43 ± 1 kcal/mol   ΔE = -1 ± 1 kcal/mol
* CCC1=CC(F)=C1C, Ea = 70 ± 1 kcal/mol   ΔE = 26 ± 1 kcal/mol
CC1=NCC(Cl)C1
* CC1=NCC=C1.Cl, Ea = 55 ± 1 kcal/mol   ΔE = 14 ± 1 kcal/mol
* CC1=NC(Cl)CC1, Ea = 68 ± 1 kcal/mol   ΔE = -1 ± 1 kcal/mol
* CC1=CC(Cl)C=N1.[H][H], Ea = 71 ± 1 kcal/mol   ΔE = 39 ± 1 kcal/mol
* CC1=NCCC1Cl, Ea = 72 ± 1 kcal/mol   ΔE = 0 ± 1 kcal/mol
* C=C1CC(Cl)CN1, Ea = 73 ± 1 kcal/mol   ΔE = 9 ± 1 kcal/mol
* CC1=[NH+][CH-]C(Cl)C1, Ea = 75 ± 1 kcal/mol   ΔE = 35 ± 1 kcal/mol
* C=C=NCC(C)Cl, Ea = 105 ± 1 kcal/mol   ΔE = 29 ± 1 kcal/mol
CC=C=CC(N)F
* CC=C=CC=N.F, Ea = 43 ± 1 kcal/mol   ΔE = 12 ± 1 kcal/mol
* C/C=C(F)/C=C/N, Ea = 43 ± 1 kcal/mol   ΔE = -14 ± 1 kcal/mol
* CC=C=C=CN.F, Ea = 51 ± 1 kcal/mol   ΔE = 23 ± 1 kcal/mol
* C#CCC.N=CF, Ea = 56 ± 1 kcal/mol   ΔE = 21 ± 1 kcal/mol
* CC#C/C=C/F.N, Ea = 64 ± 1 kcal/mol   ΔE = 20 ± 1 kcal/mol
* C=C=CC.N=CF, Ea = 99 ± 1 kcal/mol   ΔE = 20 ± 1 kcal/mol
C[C@@]1(CN)C[C@@]1(O)CCl
* CC(C)(CN)C(=O)CCl, Ea = 72 ± 1 kcal/mol   ΔE = -16 ± 1 kcal/mol
* CC1(CN)CC1=O.CCl, Ea = 103 ± 1 kcal/mol   ΔE = 29 ± 1 kcal/mol
C[C@@H](F)[C@H](O)Br.OCC1(Br)C=C1
* C[C@@H](F)[C@@H](Br)O[C@@H]1C[C@@]1(Br)CO, Ea = 48 ± 1 kcal/mol   ΔE = -33 ± 1 kcal/mol
C1C2[SiH2]ON12.C=CC(C)C=O
* C[C@@H](C=O)[C@@H]1CO[SiH2][C@H]2CN21, Ea = 38 ± 2 kcal/mol   ΔE = -69 ± 1 kcal/mol